Computed reactant, transition state and product (gas phase, electronic energies; from a machine-learned potential, ±1.4 kcal/mol)

CC#CCCC(C)(C)N → C/C=C1/CCC(C)(C)N1

Reactant (Å):
C 2.34 1.26 -3.00
C 1.51 1.37 -1.81
C 0.82 1.47 -0.82
C -0.03 1.63 0.36
C -1.15 0.59 0.51
C -0.72 -0.86 0.78
C 0.24 -0.93 1.96
C -1.97 -1.67 1.10
N -0.06 -1.51 -0.36
H 2.79 0.27 -3.07
H 3.14 2.00 -2.99
H 1.74 1.42 -3.90
H -0.50 2.62 0.30
H 0.59 1.64 1.25
H -1.77 0.60 -0.39
H -1.79 0.92 1.33
H -0.17 -0.42 2.83
H 0.43 -1.97 2.22
H 1.20 -0.47 1.71
H -1.71 -2.72 1.25
H -2.68 -1.61 0.28
H -2.46 -1.29 2.00
H -0.71 -1.54 -1.14
H 0.72 -0.95 -0.66

Transition state (Å), 79.8 kcal/mol above it:
C 1.87 0.57 -2.86
C 1.39 1.44 -1.78
C 0.94 1.01 -0.59
C 0.03 1.70 0.39
C -1.15 0.78 0.70
C -0.65 -0.67 0.74
C 0.22 -0.92 1.96
C -1.84 -1.64 0.75
N 0.15 -0.95 -0.45
H 1.98 -0.48 -2.55
H 2.80 0.94 -3.31
H 1.12 0.60 -3.66
H -0.30 2.64 -0.03
H 0.58 1.92 1.31
H -1.88 0.86 -0.11
H -1.64 1.05 1.63
H -0.34 -0.76 2.88
H 0.59 -1.95 1.95
H 1.09 -0.26 1.98
H -1.49 -2.67 0.75
H -2.46 -1.48 -0.13
H -2.45 -1.47 1.63
H -0.45 -0.77 -1.26
H 1.71 0.33 -0.18

Product (Å), at -27.2 kcal/mol:
C 1.99 -0.01 -2.62
C 1.55 1.01 -1.60
C 0.79 0.71 -0.55
C 0.30 1.64 0.53
C -1.03 1.01 0.92
C -0.78 -0.50 0.78
C -0.27 -1.09 2.09
C -2.01 -1.26 0.31
N 0.29 -0.56 -0.24
H 2.19 -0.97 -2.15
H 2.90 0.31 -3.12
H 1.23 -0.17 -3.39
H 0.22 2.67 0.17
H 0.99 1.63 1.37
H -1.80 1.32 0.21
H -1.37 1.28 1.92
H -1.03 -1.04 2.86
H 0.02 -2.13 1.95
H 0.61 -0.54 2.44
H -1.78 -2.31 0.16
H -2.38 -0.84 -0.62
H -2.80 -1.19 1.06
H 0.12 -1.18 -1.01
H 1.86 2.04 -1.72

Bond lengths, start to saddle to product (Å; atoms in order): N9–H24 1.01, 2.03, 3.38; C2–H24 2.70, 1.98, 1.08; C3–N9 3.14, 2.12, 1.40